Lowest calculated barriers found (gas phase, no zero-point energy; products apart; closed-shell steps only; from a machine-learned potential)

product, barrier, reaction energy (eV)

# C/C(O)=C(C)\C=C/S
C/C(=C/C=S)C(C)O	1.13 ± 0.02	0.08 ± 0.02
C[C@H]1[C@H](C=S)[C@@]1(C)O	1.51 ± 0.03	0.41 ± 0.02

---

# ClC1=NCC2=CC=NNC21
N=N/C=C\C1=CC(Cl)=NC1	2.04 ± 0.03	0.56 ± 0.03
ClC1=NCC2=C1NNC=C2	2.31 ± 0.03	0.20 ± 0.03
ClC1=NC[C@H]2C=CN=N[C@H]12	2.32 ± 0.03	0.75 ± 0.03

---

# C[C@H]1C=C[C@]1(C)CO
C/C=C/C=C(\C)CO	1.63 ± 0.02	-0.54 ± 0.01
C/C=C\C=C(\C)CO	1.72 ± 0.02	-0.45 ± 0.02
C=O.CC1=CCC1C	2.06 ± 0.01	0.77 ± 0.01
C[C@H]1[C@H]2C[C@]1(C)CO2	3.09 ± 0.01	-0.21 ± 0.01

---

# C/C=N/SC(C)(C=O)CN
C/C=N/S/C(C)=C/O.C=N	1.96 ± 0.03	1.30 ± 0.03

---

# CNOCO[C@H](C)[C@@H](N)O
CNOCOC(C)C=O.N	1.85 ± 0.03	0.60 ± 0.03
CC(OC[NH+](C)[O-])C(N)O	2.73 ± 0.09	0.40 ± 0.03
CNOCO[C-](C)C([NH3+])O	3.25 ± 0.03	2.76 ± 0.03
C/C=C(\N)O.CNOCO	3.51 ± 0.03	0.52 ± 0.03
CCOCONC.NC=O	3.61 ± 0.03	0.17 ± 0.03

---

# C=C(CC)[C@]12C[C@H]1O2
C=C(C=O)C(=C)CC	0.69 ± 0.02	-2.31 ± 0.01
C=CC(=O)C(=C)CC	0.93 ± 0.01	-2.42 ± 0.01
C=C(CC)C1C[C]O1	2.29 ± 0.01	0.37 ± 0.01